Calculated barriers (electronic energies, gas phase; relative to separate molecules; closed-shell steps only)

product, barrier (eV)

# NC[C@H]1C=NC[C@@H]1N
C=C1C=NCC1N.N	2.85 ± 0.02
N.NCC1C=CN=C1	2.89 ± 0.03
N=CCN/C=C\CN	3.10 ± 0.02
C=NCC(C=N)CN	3.32 ± 0.02
N=CC/N=C\CCN	4.34 ± 0.03
C/N=C\C(C=N)CN	4.38 ± 0.03
C=N.NC1CC=NC1	4.55 ± 0.03

# C=C(F)CCN.CC1=C(Cl)SC1
C[C@]1(C/C(F)=C\CN)CS[C@@H]1Cl	1.55 ± 0.09
C[C@H]1CS[C@]1(Cl)C/C(F)=C/CN	1.75 ± 0.04
CC1=CS[C@]1(Cl)[C@](C)(F)CCN	1.75 ± 0.04
CC1=CS[C@]1(Cl)C[C@@H](F)CCN	1.90 ± 0.04

# CC(=O)COP.CCCP1=CN=NC=1
CCCP1CN=NC1POCC(C)=O	1.63 ± 0.10

# FC([S-])=C=[SH+].FC1CN1S
F/C([S-])=C(\S)CC(F)N=[SH+]	0.81 ± 0.04

# CC/C(=C\O)CC(C)(C)F
CC/C(C=C(C)C)=C\O.F	2.56 ± 0.03
C.C=C(C=O)CC(C)(C)F	2.90 ± 0.03
CCC(C=O)CC(C)(C)F	2.95 ± 0.03

# C=C(C(C)=O)C1CC1
CC1=C(C2CC2)CO1	2.40 ± 0.01
C=C/C=C(\C)C(C)=O	2.65 ± 0.09
C=C(O)C(=C)C1CC1	2.94 ± 0.02
CC1(O)CC1=C1CC1	3.21 ± 0.09